Reactions found by calculation (gas phase, no zero-point energy; relative to the pair in contact; products in contact; ±2 kJ/mol)

O=[S:3]([O-])([O:2][CH2:1][Cl:5])=[CH2:4].[OH2:6] → O=[S:3](=O)([CH3:4])[OH:6].[CH2:1]=[O:2].[Cl-:5] (loss of chloride): broken C1–Cl5, O2–S3, H7–O6; formed S3–O6, C4–H7; activation energy 119 kJ/mol, ΔE -77 kJ/mol